[1,5] hydrogen shift, calculated reaction energy and barrier (gas phase, no zero-point energy; closed-shell steps only)

(reaction energy, barrier; eV)
CC#C/N=C(\C)CC>>C=C(CC)N=C=CC  -0.10 ± 0.02  2.19 ± 0.02
C/C=C1\C(=O)NC1C>>C=CC1=C(O)NC1C  +1.16 ± 0.02  2.12 ± 0.02
[O-]CC(Br)c1cccs1>>OCC(Br)c1[c-]ccs1  +0.39 ± 0.03  0.54 ± 0.03
ONSC(=C=NF)N=S>>O=[NH+]SC(/C=N\F)=N/[S-]  -0.59 ± 0.09  0.98 ± 0.09
CC(C(=O)O)=C1CC1>>CC(C1=CC1)=C(O)O  +1.46 ± 0.01  2.27 ± 0.01
C=C1C=NCC1=C>>C=C1C=NC=C1C  -0.17 ± 0.02  3.55 ± 0.03
C=C(C)C(Br)C[O-]>>C=C([CH2-])C(Br)CO  +0.48 ± 0.02  0.63 ± 0.02
CCC(=N)C(C(C)=O)=C(C)C>>C=C(C)/C(C(=N)CC)=C(/C)O  +0.38 ± 0.03  1.40 ± 0.03
CNC(C)=C=C(C)O>>C[NH2+]C(C)=C=C(C)[O-]  +1.30 ± 0.02  1.52 ± 0.02
CC#CC(=O)C1(C)CS1>>C=C=C=C(O)C1(C)CS1  +0.78 ± 0.03  2.63 ± 0.03
C=C=C1CN(CCl)C1NC>>C#C[C-]1CN(CCl)C1[NH2+]C  +2.14 ± 0.03  2.46 ± 0.03
Cc1ccc(C(Br)C[O-])cc1>>Cc1c[c-]c(C(Br)CO)cc1  +0.67 ± 0.03  0.71 ± 0.03
BC(=N)/C(=C\S)C(C)CCN>>B/C(N)=C(/C=S)C(C)CCN  -0.54 ± 0.03  0.07 ± 0.03
FC1=NNNC=N1>>FC1=NCNN=N1  -0.16 ± 0.02  2.06 ± 0.02
O=CC1=C(O)COC1=S>>O=Cc1c(O)coc1S  +0.47 ± 0.03  3.90 ± 0.03
C/C=C(\N=O)N1CC1>>C=C/C(=N\O)N1CC1  -0.80 ± 0.03  0.83 ± 0.03
C/C=C(\N=O)N1CC1>>C/C=C(\[N-]O)[N+]1=CC1  +1.79 ± 0.03  2.11 ± 0.09
CCC1=C(C(Cl)=C=N)CC1>>CCC1CC/C1=C(\Cl)C#N  -1.14 ± 0.03  1.64 ± 0.03
CC1=C(N=O)C(O)C1>>CC1=CC(O)/C1=N\O  -0.59 ± 0.02  2.82 ± 0.03
C=N/C=C(\N)CC>>CCC(=N)/C=N\C  +0.30 ± 0.02  1.64 ± 0.02
CN/C(C)=C(\C=S)NN>>C/N=C(C)/C(=C\S)NN  +0.38 ± 0.03  0.44 ± 0.03
CC1=NCC(CF)=C1C>>Cc1[nH]cc(CF)c1C  -0.45 ± 0.03  1.63 ± 0.03
CC(=O)C=C=[NH2+]>>CC(=[OH+])C=C=N  -0.92 ± 0.02  1.01 ± 0.02